Computed reactions, easiest found (gas phase, electronic energies; reactants and products apart; closed-shell steps only; from a machine-learned potential)

Reactions of CC(C)CSC(C)(P)CS

| product | reaction energy (kJ/mol) | barrier (kJ/mol) |
|---|---|---|
| CC(=P)CS.CC(C)CS | 85 ± 3 | 229 ± 3 |
| CC(=P)SCC(C)C.CS | 72 ± 3 | 360 ± 3 |


Reactions of C=C=C1CCOC1(C)CO

| product | reaction energy (kJ/mol) | barrier (kJ/mol) |
|---|---|---|
| CC1=C2CCOC2(C)CO1 | -80 ± 2 | 264 ± 2 |
| C=C=C(CCO)/C(C)=C/O | 34 ± 2 | 303 ± 2 |
| C=C/C(CC=O)=C(\C)CO | -42 ± 2 | 331 ± 2 |
| C=C=C(C=C)C(C)(O)CO | 45 ± 2 | 346 ± 2 |
| CC12COCC=C1CCO2 | -80 ± 2 | 418 ± 2 |


Reactions of CN(C)P.CN1OC(=O)O1

| product | reaction energy (kJ/mol) | barrier (kJ/mol) |
|---|---|---|
| CN(C)P[NH+](C)[O-].O=C=O | -198 ± 3 | 103 ± 3 |
| CN(OC=O)OPN(C)C | -119 ± 3 | 245 ± 3 |
| CN1OC(O)(PN(C)C)O1 | 20 ± 3 | 297 ± 3 |


Reactions of O[C@@H]1CC[C@@H](O)C1

| product | reaction energy (kJ/mol) | barrier (kJ/mol) |
|---|---|---|
| O.OC1C=CCC1 | 52 ± 1 | 280 ± 1 |
| O.OC1CC=CC1 | 51 ± 1 | 294 ± 1 |
| CCC(O)CC=O | 12 ± 1 | 351 ± 1 |
| CC(O)CCC=O | 15 ± 1 | 356 ± 1 |
| O=C1CCC(O)C1.[H][H] | 80 ± 1 | 379 ± 1 |
| O[C@@H]1CCC[C@H]1O | 3 ± 1 | 414 ± 1 |